Computed barriers for different R in [R]CS(=O)(=O)Cl with silane (addition) (gas phase, electronic energies; relative to separate molecules; lowest routes found)

R = methoxymethyl: COCCS(=O)(=O)Cl.[SiH4] → COCC[SH](=O)(Cl)O[SiH3]

R,barrier / kcal/mol,reaction energy / kcal/mol
propynyl,41.1 ± 0.6,11.0 ± 0.7
isopropyl,43.3 ± 0.6,16.6 ± 0.6
acetoxy,43.6 ± 0.7,15.2 ± 0.7
4-pyridyl,44.1 ± 0.8,14.9 ± 0.8
H,44.3 ± 0.4,17.4 ± 0.4
2-hydroxyethyl,44.4 ± 0.6,17.6 ± 0.6
allyl,45.0 ± 0.6,17.2 ± 0.6
methoxymethyl,45.0 ± 0.6,17.4 ± 0.6
4-(trifluoromethyl)phenyl,45.3 ± 1.1,14.3 ± 1.1
methoxycarbonyl,45.8 ± 0.7,15.1 ± 0.7
bromo,46.9 ± 0.5,2.8 ± 0.5
chloromethyl,47.8 ± 0.6,4.6 ± 0.6
phenoxy,48.4 ± 0.9,4.7 ± 0.9
acetyl,48.7 ± 0.6,0.3 ± 0.7